FC(F)[SiH2]Cl with 5 partners: lowest calculated barriers found (electronic energies, gas phase; reactants and products apart; ±0.6 kcal/mol)

| partner | products | barrier (kcal/mol) | reaction energy (kcal/mol) |
|---|---|---|---|
| imidazole | FC(F)[Si@H](Cl)[C@@H]1C=NCN1 | 36.4 | -1.9 |
| formic acid | C=O.O[SiH](Cl)C(F)F | 41.6 | -17.8 |
| methylborane | CBCl.FC(F)[SiH3] | 13.3 | -2.8 |
| phenol | FC(F)[SiH](Cl)Oc1ccccc1.[H][H] | 34.2 | -20.3 |
| hydrogen sulfide | FC(F)[SiH](S)Cl.[H][H] | 45.6 | -11.4 |